Calculated reaction energies (gas phase, no zero-point energy; products apart; closed-shell steps only; ±0.5 kcal/mol)

# CC1=C[C@@H]2S[C@]12C

| product | reaction energy (kcal/mol) |
|---|---|
| CC1=C(C)[C@@H]2S[C@H]12 | -1.1 |
| Cc1ccsc1C | -53.2 |
| C=C1C=CC1(C)S | -5.9 |
| CC1=C(C)C(=S)C1 | -20.7 |

# CP1NN[C@@H]2OC[C@@H]21

| product | reaction energy (kcal/mol) |
|---|---|
| C=O.CP1C=CNN1 | +14.9 |
| C=CP(C)NNC=O | -8.1 |
| CP1NN=CC1CO | -13.9 |

# CN(N)C(C)(C)S

| product | reaction energy (kcal/mol) |
|---|---|
| C[NH+](N)C(C)(C)[S-] | +16.5 |
| C=C(C)N(C)N.S | +20.1 |
| CN=C(C)C.NS | +5.0 |
| C=NC(C)(C)S.N | -6.2 |
| C.CC(=S)N(C)N | +2.0 |
| CC(C)=S.CNN | +19.5 |

# O/C=C(\O)SCBr

| product | reaction energy (kcal/mol) |
|---|---|
| [CH2-][S+](Br)/C(O)=C/O | +25.8 |
| C=S.O/C=C(\O)Br | +31.4 |
| O=C=CO.SCBr | +34.8 |
| OC(=S)C(O)CBr | -13.6 |